Easiest reactions found, calculated (electronic energies, gas phase; products apart; closed-shell steps only; from a machine-learned potential)

reaction, reaction energy, barrier (kJ/mol)
C[C@@H]1CC(F)=N[C@@H](N)C1 -> CC1C=C(F)N=CC1.N | 100 ± 3 | 194 ± 3
C[C@@H]1CC(F)=N[C@@H](N)C1 -> CC(CC=N)CC(=N)F | 59 ± 3 | 265 ± 3
C[C@@H]1CC(F)=N[C@@H](N)C1 -> C=C(F)/N=C/N.C=CC | 164 ± 3 | 266 ± 3
C[C@@H]1CC(F)=N[C@@H](N)C1 -> CC(/C=C/N)CC(=N)F | 63 ± 3 | 356 ± 3
C[C@@H]1CC(F)=N[C@@H](N)C1 -> CC(C)/C=C(F)\N=C\N | 58 ± 3 | 435 ± 3
C[C@@H]1CC(F)=N[C@@H](N)C1 -> CC(C)C/C(F)=N\C=N | 62 ± 3 | 449 ± 3
C=C(C)OC(=C)C(C)=N -> C=C1CC(C)(N)C(=C)O1 | -52 ± 3 | 234 ± 9
C=C(C)OC(=C)C(C)=N -> C=C=C.CC(=N)C(C)=O | 84 ± 3 | 256 ± 3
C=C=C(C)C(F)(F)[SiH2]C -> C=C=C(C)[C@@H](F)[Si@@H](C)F | -198 ± 3 | 146 ± 3
C=C=C(C)C(F)(F)[SiH2]C -> C=C([SiH2]C)C(C)=C(F)F | -64 ± 3 | 224 ± 3
C=C=C(C)C(F)(F)[SiH2]C -> C=C=C(C)/C(F)=[SiH]\C.F | 150 ± 3 | 305 ± 3
C=C=C(C)C(F)(F)[SiH2]C -> CC#CC.C[SiH]=C(F)F | 199 ± 3 | 310 ± 3
C[C@@H]1NS[C@@H](Cl)B1O -> CC(N)B(O)C(=S)Cl | 4 ± 2 | 225 ± 2
C[C@@H]1NS[C@@H](Cl)B1O -> CC(B=O)NSCCl | 30 ± 2 | 295 ± 2
C[C@@H]1NS[C@@H](Cl)B1O -> CCNSC(Cl)B=O | 25 ± 2 | 296 ± 2
C=C(F)C(C)(C)C[SiH3] -> CC1(C)C[SiH2]CC1F | -101 ± 2 | 249 ± 2
C=C(F)C(C)(C)C[SiH3] -> C=[SiH2].CC(C)=C(C)F | 165 ± 2 | 263 ± 3
C=C(F)C(C)(C)C[SiH3] -> C=CC(C)(C)C[SiH2]F | -200 ± 2 | 265 ± 2
C=C(F)C(C)(C)C[SiH3] -> C#CC(C)(C)C[SiH3].F | 116 ± 2 | 300 ± 2
C=C(F)C(C)(C)C[SiH3] -> C=C1CC1(C)C.F[SiH3] | -4 ± 2 | 305 ± 2
C=C(F)C(C)(C)C[SiH3] -> CC1(C)C[SiH2]C1(C)F | -15 ± 2 | 319 ± 2
CC1=CC(C#N)(CF)C1=O -> CC(=C=O)/C=C(/C#N)CF | -2 ± 3 | 109 ± 3
CC1=CC(C#N)(CF)C1=O -> CC(=C=O)C/C(C#N)=C/F | 13 ± 3 | 309 ± 3
CC1=CC(C#N)(CF)C1=O -> C=C1[C@@H]2[C@@](C#N)(CF)[C@]12O | 198 ± 3 | 314 ± 3
C=C(S)/C(SCC)=C1\CN1 -> CCSC1=C(S)CCC1=N | -224 ± 3 | 134 ± 3
C=C(S)/C(SCC)=C1\CN1 -> C=C([S-])/C(=[S+]/CC)C1CN1 | 102 ± 9 | 139 ± 3
C=C(S)/C(SCC)=C1\CN1 -> C=C.C=C(S)C(=S)C1CN1 | 58 ± 3 | 201 ± 3
C=C(S)/C(SCC)=C1\CN1 -> C/C(S)=C1/SCCC12CN2 | -121 ± 3 | 297 ± 3
BN1CSC(=C=O)S1 -> BN=C.[O+]#CC(=S)[S-] | 114 ± 2 | 155 ± 3
BN1CSC(=C=O)S1 -> C=[N+]1[BH2-]C(=O)C(=S)S1 | 30 ± 2 | 173 ± 2
BN1CSC(=C=O)S1 -> B/N=C\SC(=S)C=O | -16 ± 2 | 257 ± 2